Calculated reactions, lowest barriers found (gas phase, no zero-point energy; reactants and products apart; closed-shell steps only; from a machine-learned potential, ±0.7 kcal/mol)

O/C=C1/[C@H](O)NC[C@@H]1C=S

| product | reaction energy (kcal/mol) | barrier (kcal/mol) |
|---|---|---|
| O=C[C@@]12[C@H](O)NC[C@@H]1[C@H]2S | 1 | 20 |
| O=CC1=C(CS)CNC1O | -9 | 36 |
| O/C=C1/[C@H]2NC[C@@H]1[C@@H](S)O2 | 5 | 39 |
| NCC(C=S)/C(C=O)=C\O | 5 | 43 |
| O.O/C=C1/C=NCC1C=S | 6 | 45 |
| O=C[C@H]1/C(=C\S)CN[C@H]1O | -4 | 50 |
| O=CNCC(C=S)/C=C\O | -6 | 70 |

* * *

Br[C@@]12C[C@@H]1CO2.O=NC#CCF

| product | reaction energy (kcal/mol) | barrier (kcal/mol) |
|---|---|---|
| FCC=C=NO[C@H]1[C@@H]2CO[C@@]21Br | -36 | 62 |